Calculated reactions, lowest barriers found (gas phase, no zero-point energy; reactants and products apart; closed-shell steps only; from a machine-learned potential)

product, reaction energy, barrier (kJ/mol)

Reactions of C=C(O)COC1(O)CC1
C=C(O)COC(=O)CC	-164 ± 2	147 ± 2
C=C(O)CCCC(=O)O	-204 ± 2	213 ± 2
C=C(O)CO.O=C1CC1	97 ± 2	220 ± 2
CC(=O)COC1(O)CC1	-47 ± 2	249 ± 2
C=C(O)COC1=CC1.O	179 ± 2	358 ± 2
C=C=O.COC1(O)CC1	73 ± 2	389 ± 2


Reactions of C[C@H](S)S[C@H](COC#N)SN
C=C(SN)SC(C)S.N=C=O	-44 ± 3	164 ± 3
CC=S.N#COCC(S)SN	100 ± 3	190 ± 3
C=CSC(COC#N)SN.S	98 ± 3	268 ± 3
CC(S)S.N#CO/C=C/SN	114 ± 3	288 ± 9


Reactions of CC1(C)CN=CC[SiH2]O1
C=C(C)C/N=C\C[SiH2]O	43 ± 3	246 ± 3
CC(C)=C/N=C\C[SiH2]O	20 ± 3	267 ± 3
C=NCC[SiH2]OC(=C)C	96 ± 3	286 ± 3
CC(C)C1N=CC[SiH2]O1	1 ± 3	298 ± 3
C=C/N=C/C(C)(C)O[SiH3]	103 ± 3	308 ± 3


Reactions of C/C=C1/COP1.OCOCC=S
C=CC1(SCCOCO)COP1	-87 ± 4	83 ± 4
C[C@H]1S[C@@H](COCO)P2OC[C@H]12	-227 ± 4	138 ± 4


Reactions of C=C(C)[C@H](N)[C@@H](C)PBr
C[C@@H]1[C@@H](N)C(C)(C)P1Br	-51 ± 3	173 ± 3
C=C(C)/C=C(/C)PBr.N	53 ± 3	237 ± 3
C=CPBr.CC(C)=CN	94 ± 3	243 ± 3
C[C@@H](PBr)[C@H]1NC1(C)C	27 ± 3	334 ± 3


Reactions of CC(C)(Cl)CP.CSC(=O)NN
CSC(O)(NN)PCC(C)(C)Cl	27 ± 4	212 ± 4
CSC(NN)OPCC(C)(C)Cl	-5 ± 4	287 ± 4